Loss of ketene, calculated reaction energy (gas phase, no zero-point energy; products apart; closed-shell steps only)

(reaction energy; eV)
C#COC(C)CC(C)C>>C=C=O.C=CCC(C)C  -0.61 ± 0.02
CC(=O)OC(=O)CC(=O)Br>>C=C=O.O=C(O)CC(=O)Br  1.16 ± 0.03
O=C(Cl)CC(=O)CCl>>C=C=O.O=C(Cl)CCl  1.17 ± 0.02
C=C(F)/N=C(/C#CC)C(C)=O>>C=C(F)N=C=C=CC.C=C=O  1.42 ± 0.03
O=CCC(=O)c1cccs1>>C=C=O.O=Cc1cccs1  1.11 ± 0.03
C#CC(C=C=O)/C=C/O>>C#C/C=C/C=O.C=C=O  0.31 ± 0.02